Computed reactions, easiest found (gas phase, no zero-point energy; products apart; from a machine-learned potential, ±0.6 kcal/mol)

Reactions of C=CCSC(O)(O)Br

| product | barrier (kcal/mol) | reaction energy (kcal/mol) | kind |
|---|---|---|---|
| Br.C=CCSC(=O)O | 18.4 | -11.4 | loss of hydrogen bromide |
| C=CCS.O=C(O)Br | 41.1 | -1.7 |  |
| C=CCSC(=O)Br.O | 44.3 | -5.5 | loss of water |
| C[C@@H]1CS[C@](O)(Br)O1 | 47.9 | -13.8 |  |